Computed reactions, easiest found (electronic energies, gas phase; reactants and products apart; ±0.7 kcal/mol)

{
 "reactant": "CCB(CC)CSC",
 "reactions_kcal_mol": [
  {
   "product": "CCCB(CC)SC",
   "reaction_energy": -21,
   "barrier": 49
  },
  {
   "product": "CC.CC[B-]1=C[S+]1C",
   "reaction_energy": 35,
   "barrier": 60,
   "type": "loss of ethane"
  },
  {
   "product": "CCSB(CC)CC",
   "reaction_energy": -22,
   "barrier": 67
  }
 ]
}


{
 "reactant": "C=C(C)C(=C)/C=C/C(C)[SiH3]",
 "reactions_kcal_mol": [
  {
   "product": "C=C(C)C(=C)C([SiH3])/C=C\\C",
   "reaction_energy": 2,
   "barrier": 46,
   "type": "[1,3] shift of a group"
  }
 ]
}


{
 "reactant": "CC[C@]1(C)N[C@@H](Br)[C@]1(F)C=O",
 "reactions_kcal_mol": [
  {
   "product": "CC/C(C)=N/C(Br)/C(F)=C\\O",
   "reaction_energy": 5,
   "barrier": 41
  },
  {
   "product": "CCC(C)(N[C]Br)/C(F)=C\\O",
   "reaction_energy": 28,
   "barrier": 48
  },
  {
   "product": "CCC(C)(/N=C\\Br)/C(F)=C\\O",
   "reaction_energy": 4,
   "barrier": 54
  },
  {
   "product": "C=C(CC)NC(Br)/C(F)=C/O",
   "reaction_energy": 1,
   "barrier": 54
  },
  {
   "product": "CC[C@]1(C)N[C@@H](Br)C1=C=O.F",
   "reaction_energy": 12,
   "barrier": 85,
   "type": "loss of hydrogen fluoride"
  }
 ]
}


{
 "reactant": "C=CC#CC#CSC=O",
 "reactions_kcal_mol": [
  {
   "product": "C=CC#CC(=C=S)C=O",
   "reaction_energy": -10,
   "barrier": 35,
   "type": "[1,3] shift of a group"
  },
  {
   "product": "O=CSC=C=C=C1C=C1",
   "reaction_energy": 33,
   "barrier": 94
  }
 ]
}


{
 "reactant": "COOC1CO1.CP1C2CN21",
 "reactions_kcal_mol": [
  {
   "product": "COO[C@H]1COP12(C)[C@H]1CN12",
   "reaction_energy": -32,
   "barrier": 36
  }
 ]
}


{
 "reactant": "CC[C@]1(C)S[C@]1(C)[SiH2]C#N",
 "reactions_kcal_mol": [
  {
   "product": "CC/C(C)=C(/C)S[SiH2]C#N",
   "reaction_energy": -10,
   "barrier": 35
  },
  {
   "product": "C=C(CC)C(C)(S)[SiH2]C#N",
   "reaction_energy": 8,
   "barrier": 56
  },
  {
   "product": "C/C=C(/C)C(C)(S)[SiH2]C#N",
   "reaction_energy": 10,
   "barrier": 59
  },
  {
   "product": "C=C([SiH2]C#N)C(C)(S)CC",
   "reaction_energy": 6,
   "barrier": 60
  }
 ]
}